Loss of hydrogen fluoride: 10 computed examples (gas phase, no zero-point energy; products apart; closed-shell steps only; ±0.03 eV)

(reaction energy; eV)
N#C/C(=C/C1OCO1)OF>>F.N#CC(=O)C=C1OCO1  -3.79
C=C[C@H]1C=CCN[C@]1(O)F>>C=CC1C=CCNC1=O.F  -0.12
C/C=C(/OC)C(N)(N)F>>C/C=C(/OC)C(=N)N.F  0.29
CC/C(N)=C(/F)N(C)C>>CCC(=N)[C]N(C)C.F  1.64
CC1=C=C(Cl)OC(F)(S)C1>>CC1=C=C(Cl)OC(=S)C1.F  0.36
CC(F)(S)/C=C(/[SiH3])Cl>>CC(=S)/C=C(/[SiH3])Cl.F  0.31
CC(F)CNCN>>C/C=C/NCN.F  0.51
CCNO[C@]1(F)C[C@H]1C>>CCNOC1=CC1C.F  1.86
C#CC[C@H](C)[C@@](F)(Cl)SC>>C#CC/C(C)=C(\Cl)SC.F  0.55
O=C[C@H]1[C@H]2C[C@@]12F>>F.O=CC1C2=C1C2  2.56